Retro-[2+2] cycloaddition, calculated barrier and reaction energy (electronic energies, gas phase; products apart, ions in contact; closed-shell steps only; machine-learned potential)

(barrier, reaction energy; eV)
C[C@@H]1CC[C@]1(C)PO → C=C(C)PO.C=CC: 2.69 ± 0.09, 0.92 ± 0.02
CC[C@@H]1[C@H](Cl)CN1C → C=CCl.CC/C=N/C: 2.78 ± 0.09, 0.60 ± 0.02
COC/[O+]=C(/C)C1CCC1 → C=C.C=C/C(C)=[O+]\COC: 1.88 ± 0.02, 1.02 ± 0.02
C[C@@]12CCC(=N)[C@@H]1CN2 → C=N.CC1=CC(=N)CC1: 2.39 ± 0.09, 0.47 ± 0.03
CN1CC(=O)C1Cl → C=NC.O=C=CCl: 2.35 ± 0.02, 1.19 ± 0.02
NC1=COC1O → C#CN.O=CO: 2.29 ± 0.02, 0.02 ± 0.02
C[C@@H]1O[C@](C)(N)N1C → C/C=N\C.CC(N)=O: 1.67 ± 0.02, -0.25 ± 0.02
CC1=COC1=S → C#CC.O=C=S: 1.79 ± 0.02, -0.83 ± 0.02
CSC(C)=C1OC(C)(C)O1 → CC(C)=O.CSC(C)=C=O: 1.68 ± 0.03, 0.11 ± 0.03
C[C@@H]1O[C@](C)(N)N1C → C/N=C(/C)N.CC=O: 1.24 ± 0.03, 0.07 ± 0.02